Computed barriers and reaction energies (electronic energies, gas phase; products in contact; machine-learned potential, ±0.5 kcal/mol)

[O-]/[CH:2]=[CH:1]\[Br:3] → O=[C:2]=[CH2:1].[Br-:3] (loss of bromide): broken C1–Br3, C2–H4; formed C1–H4; barrier 28 kcal/mol   ΔE = -28 kcal/mol

[CH:1](=[CH:2]/[O-:3])/[Br:4] → [Br-:4].[CH:1]#[C:2][OH:3] (loss of bromide): broken C1–Br4, C2–H5; formed O3–H5; barrier 66 kcal/mol   ΔE = 8 kcal/mol

[O-]/[CH:2]=[CH:1]\Br → [H:3][H:4].[O-][C:2]#[C:1]Br (loss of hydrogen): broken C1–H3, C2–H4; formed H3–H4; barrier 72 kcal/mol   ΔE = 39 kcal/mol

Br/[CH:1]=C\[O-:2] → Br/[C-:1]=C\[OH:2] (rearrangement): broken C1–H3; formed O2–H3; barrier 90 kcal/mol   ΔE = 27 kcal/mol